Loss of methanol, calculated (electronic energies, gas phase; products apart; closed-shell steps only; from a machine-learned potential)

barrier, reaction energy in kJ/mol
- COC/C(C)=C\O → C=C(C)C=O.CO: 145 ± 1, +28 ± 1
- CC[C@H](O)[C@@](N)(F)OC → CCC(O)C(=N)F.CO: 217 ± 3, +80 ± 3
- COC1(CO)C=C(C[SiH3])CC1 → CO.O/C=C1\C=C(C[SiH3])CC1: 274 ± 3, +60 ± 3
- COC1(CO)C=C(C[SiH3])CC1 → CO.O/C=C1/C=C(C[SiH3])CC1: 300 ± 3, +54 ± 3
- C=C(NCOC)OC → C=NC(=C)OC.CO: 244 ± 2, +75 ± 2
- COC(S)/C(C)=C/CO → C/C(C=S)=C\CO.CO: 163 ± 3, +48 ± 3